Computed activation energies (electronic energies, gas phase; relative to separate molecules; ±4 kJ/mol)

**C=NN1CC1C.CC1=C(S)CC1**

| product | barrier (kJ/mol) |
|---|---|
| C[C@H]1CN1N(C)[C@@]1(C)CCC1=S | 120 |
| C=C1CC[C@]1(S)CNN1C[C@@H]1C | 156 |